Loss of methanol: 20 computed examples (gas phase, no zero-point energy; products apart; closed-shell steps only; machine-learned potential)

barrier, reaction energy in eV
CC(C)(C)CC(O)CO → CC(C)(C)CC=O.CO: 3.69 ± 0.02, +0.74 ± 0.02
COC(=O)CC(O)CO → CO.O=C1CC(O)CO1: 2.32 ± 0.02, +0.67 ± 0.02
CNC(N)(OC)OC → C/N=C(/N)OC.CO: 1.86 ± 0.02, +0.54 ± 0.03
OCC(O)CC1CCC1 → CO.O=CCC1CCC1: 3.75 ± 0.02, +0.77 ± 0.02
OCC(O)CF → CO.O=CCF: 4.13 ± 0.02, +0.97 ± 0.02
CO/C(N)=C(/O)COCC=N → CO.N=C=C(O)COCC=N: 2.90 ± 0.03, +1.49 ± 0.03
C=CC(N)(OC)N1NS1 → C=CC(=N)N1NS1.CO: 2.63 ± 0.03, +0.64 ± 0.03
COCC[C@H](O)[C@H](O)C(F)F → C=C[C@H](O)[C@H](O)C(F)F.CO: 3.11 ± 0.03, +0.72 ± 0.03
COCC[C@H](O)[C@H](O)OC → CO.COCCC(O)C=O: 2.21 ± 0.02, +0.80 ± 0.02
OCC(O)Cc1ccc(C(F)(F)F)cc1 → CO.O=CCc1ccc(C(F)(F)F)cc1: 4.12 ± 0.05, +0.87 ± 0.05
OC[C@H](O)C[C@@H]1CO1 → CO.O=CCC1CO1: 4.16 ± 0.01, +0.91 ± 0.01
C=C[SiH](CC)COC → C=C[Si](=C)CC.CO: 3.15 ± 0.02, +1.30 ± 0.02
COC(C)=C=C(O)S → CC#CC(O)=S.CO: 1.51 ± 0.02, +0.24 ± 0.02
COC(=O)CC(O)CO → CO.O=C=CC(O)CO: 3.64 ± 0.02, +1.93 ± 0.02
C[SiH2]C(=C(C)C)C(O)CO → C=C(C)/C(=C\O)[SiH2]C.CO: 3.26 ± 0.09, +0.89 ± 0.03
CP(C)CC(O)CO → CO.CP(C)CC=O: 3.69 ± 0.02, +0.74 ± 0.02
OCC(O)CO → CO.O=CCO: 3.81 ± 0.01, +0.79 ± 0.01
CO[C@H](O)[C@@H](C)O → CC(O)C=O.CO: 2.30 ± 0.01, +0.71 ± 0.01
CO[C@H](O)[C@@H](O)CP(C)C → CO.CP(C)CC(O)C=O: 2.04 ± 0.03, +0.75 ± 0.03
COC(=O)[C@H](O)[C@@H](C)O → CC(O)C(O)=C=O.CO: 3.94 ± 0.02, +2.32 ± 0.02